Calculated reaction path (electronic energies, gas phase; ±6 kJ/mol)

C=C([SiH3])CC1=NON1 → C=C([SiH3])CC(=N)N=O (ring opening)

16
reactant, positions in Å
C 1.85 1.09 -0.26
C 0.73 0.57 0.26
Si 0.82 -0.79 1.53
C -0.62 1.10 -0.18
C -1.50 0.01 -0.67
N -2.65 -0.42 -0.28
O -2.62 -1.42 -1.31
N -1.37 -0.84 -1.78
H 1.83 1.87 -1.00
H 2.83 0.73 0.05
H 2.23 -1.00 1.89
H 0.03 -0.43 2.72
H 0.26 -2.04 0.97
H -0.50 1.86 -0.95
H -1.14 1.55 0.67
H -0.65 -1.55 -1.70

16
transition state, 107 kJ/mol above the reactant
C 1.85 1.02 -0.23
C 0.71 0.53 0.27
Si 0.73 -0.86 1.52
C -0.63 1.10 -0.18
C -1.49 0.01 -0.73
N -2.63 -0.43 -0.26
O -2.71 -1.58 -0.92
N -1.26 -0.70 -1.89
H 1.85 1.82 -0.97
H 2.81 0.64 0.08
H 2.13 -1.12 1.89
H -0.06 -0.48 2.71
H 0.13 -2.07 0.93
H -0.47 1.88 -0.92
H -1.16 1.53 0.66
H -0.27 -0.98 -1.99

16
product, -88 kJ/mol relative to the reactant
C 1.68 1.12 -0.30
C 0.68 0.47 0.30
Si 1.04 -0.89 1.53
C -0.75 0.83 -0.01
C -1.40 -0.14 -0.96
N -2.87 0.05 -1.01
O -3.49 -0.98 -1.02
N -0.89 -0.98 -1.75
H 1.50 1.93 -1.00
H 2.72 0.88 -0.11
H 2.49 -1.13 1.55
H 0.57 -0.47 2.86
H 0.32 -2.12 1.15
H -0.81 1.82 -0.47
H -1.36 0.88 0.90
H 0.12 -0.97 -1.67

Bond lengths, start to saddle to product (Å; atoms in order): O7-N8 1.46, 1.96, 2.70